Loss of hydrogen, calculated barrier and reaction energy (gas phase, electronic energies; products apart; closed-shell steps only; from a machine-learned potential, ±0.5 kcal/mol)

barrier, reaction energy in kcal/mol
C[C@@H]1O[C@@H](C)C1O | C[C@@H]1O[C@@H](C)C1=O.[H][H] | 90 | 22
C[SiH](N)Cl | C[Si](=N)Cl.[H][H] | 80 | 56
C[C@@H]1NCS[C@H]1Cl | C[C@@H]1N=CS[C@H]1Cl.[H][H] | 106 | 25
C[SiH](C)CCF | C[Si](C)=CCF.[H][H] | 85 | 55
OCOCOC(O)Cl | O=C(Cl)OCOCO.[H][H] | 87 | 13
CC1NC([SiH3])=C(Cl)N1 | CC1N=C([SiH3])C(Cl)=N1.[H][H] | 70 | 16
C[SiH](C)CCF | C=[Si](C)CCF.[H][H] | 88 | 58
COC=C=C(O)Br | COC#CC(=O)Br.[H][H] | 70 | 26
CSC(N)/C(C)=C(/O)Cl | C=C(C(=O)Cl)C(N)SC.[H][H] | 64 | 18
C/C(N)=C(/N)OCO | CC(=N)C(=N)OCO.[H][H] | 72 | 17